Isomers by computed energy, kcal/mol (gas phase, electronic energies; best shapes found; from a machine-learned potential, ±0.6 kcal/mol)

| isomer | energy |
|---|---|
| FC1C=C(Cl)C(=S)C1 | 0.0 |
| FC1CC=C(Cl)C1=S | 2.6 |
| C=C/C=C(/Cl)C(F)=S | 18.0 |
| FC(Cl)CC=C=C=S | 34.2 |
| F[C@@H]1C[C@@H]1C(Cl)=C=S | 40.2 |

| isomer | energy |
|---|---|
| O[C@@]12CCC[C@]1(O)S2 | 0.0 |
| OC1=CCCC1(O)S | 2.2 |
| CC/C=C(/O)C(O)=S | 3.7 |
| O/C=C/CCC(O)=S | 7.1 |
| O[C@@]12CCC[C@]1(S)O2 | 10.0 |

| isomer | energy |
|---|---|
| CP1CCOC2([BH2-][NH2+]2)C1 | 0.0 |
| C=CP(C)CC1(O)[BH2-][NH2+]1 | 11.9 |
| CP(/C=C1/[BH2-][NH2+]1)CCO | 17.8 |
| CP(C)CC/[O+]=C1\[BH2-]N1 | 21.4 |
| CP(CCO)CC1=[NH+][BH2-]1 | 23.2 |

| isomer | energy |
|---|---|
| C/C=C(/C(N)=O)C(C)C | 0.0 |
| C/C=C(/C(=N)O)C(C)C | 11.9 |
| CCC1(C(C)C)NC1=O | 31.3 |

| isomer | energy |
|---|---|
| CB1SC2OCCCN12 | 0.0 |
| C[BH-]1SC2=[N+]1CCCO2 | 8.5 |
| CB=NCCCOC=S | 32.3 |

| isomer | energy |
|---|---|
| C/N=C1/C(C#N)=NCC1O | 0.0 |
| C=NC1=C(C#N)NCC1O | 2.2 |
| C/N=C(C=O)/C(C#N)=N\C | 19.2 |
| C/N=C1/[C-](C#N)[NH+]=CC1O | 22.3 |
| C=[NH+][C-](C#N)/C(C=O)=N/C | 24.6 |